Computed reactions, easiest found (electronic energies, gas phase; products apart; closed-shell steps only)

From C[C@@H]1[C@@H](N)C[C@@]1(C)S

| product | barrier (kcal/mol) | reaction energy (kcal/mol) |
|---|---|---|
| CC(=S)[C@H](C)[C@H](C)N | 67 ± 1 | -6 ± 1 |
| C=C1C[C@H](N)[C@H]1C.S | 69 ± 1 | 24 ± 1 |
| CC(C=N)C(C)(C)S | 89 ± 1 | -5 ± 1 |
| C.C[C@H]1C(=S)C[C@@H]1N | 90 ± 2 | 17 ± 1 |